Computed barriers and reaction energies (gas phase, electronic energies; products apart; closed-shell steps only; from a machine-learned potential, ±1.9 kJ/mol)

O=[C:3]([CH:1](c1ccccc1)[OH:2])[CH3:4]>>[CH4:4].[O+]#[C-:3].c1ccc([CH:1]=[O:2])cc1
broken C1–C3, O2–H5, C3–C4; formed C4–H5
reaction energy +67 kJ/mol, barrier 300 kJ/mol

C[C:3](=O)[CH:1](c1ccccc1)[OH:2]>>C[CH:3]=O.c1ccc([CH:1]=[O:2])cc1
broken C1–C3, O2–H4; formed C3–H4
reaction energy +77 kJ/mol, barrier 411 kJ/mol